Calculated reaction energies (electronic energies, gas phase; machine-learned potential, ±0.03 eV)

Reactions of CS(=O)(=O)c1ccc[nH]1

| product | reaction energy (eV) |
|---|---|
| CS(=O)(=O)C1=NCC=C1 | 0.76 |
| CS(=O)(=O)C1C=CC=N1 | 0.68 |
| C=S(=O)(O)c1ccc[nH]1 | 2.06 |
| O=S1(=O)CC12CC=CN2 | 1.86 |